Computed activation energies (gas phase, no zero-point energy; closed-shell steps only; from a machine-learned potential)

C[C@@H]1[C@@H](O)C[N:1]([OH:2])[C@H:3]1N>>C[C@@H]1[C@@H](O)C[N:1]=[C:3]1N.[OH2:2]
broken N1-O2, C3-H4; formed O2-H4
activation energy 58.5 ± 0.6 kcal/mol


N[CH2:4][CH:3](O)[CH2:2]C(Cl)=[CH2:1]>>ClC([CH3:1])=[CH2:2].N/[CH:4]=[CH:3]\O
broken C2-C3, C4-H5; formed C1-H5
activation energy 58.4 ± 0.6 kcal/mol

C=C(Cl)[CH2:1][CH:2](CN)[OH:3]>>C=C(Cl)/[CH:1]=[CH:2]/CN.[OH2:3]
broken C1-H4, C2-O3; formed O3-H4
activation energy 65.1 ± 0.6 kcal/mol

NCC(C[C:2](Cl)=[CH2:1])[OH:3]>>NC[C@@H]1C[C@@:2](Cl)([CH3:1])[O:3]1
broken O3-H4; formed C1-H4, C2-O3
activation energy 69.7 ± 0.6 kcal/mol

C=[C:1]([Cl:2])[CH2:3]C(O)CN>>C=[C:1]=[CH:3]C(O)CN.[ClH:2]
broken C1-Cl2, C3-H4; formed Cl2-H4
activation energy 71.8 ± 0.6 kcal/mol

C=C(Cl)C[CH:1]([OH:2])[CH2:3]N>>C=C(Cl)C[CH:1]=[O:2].N[CH3:3]
broken C1-C3, O2-H4; formed C3-H4
activation energy 83.7 ± 0.6 kcal/mol

C=C(Cl)[CH2:1][CH:2](CN)[OH:3]>>C=C(Cl)[CH3:1].NC[CH:2]=[O:3]
broken C1-C2, O3-H4; formed C1-H4
activation energy 91.9 ± 0.6 kcal/mol


C1CC2=NC[CH2:3][C:2]2([F:1])C1>>C1CC2=NC[CH:3]=[C:2]2C1.[FH:1]
broken F1-C2, C3-H4; formed F1-H4
activation energy 55.4 ± 0.6 kcal/mol

C1C[C:2]2([F:1])C(=N1)CC[CH2:3]2>>C1C[C:2]2=[CH:3]CCC2=N1.[FH:1]
broken F1-C2, C3-H4; formed F1-H4
activation energy 56.4 ± 0.6 kcal/mol

C1CC2=N[CH2:3]C[C:2]2([F:1])C1>>C1CC2=[C:2](C1)C[CH:3]=N2.[FH:1]
broken F1-C2, C3-H4; formed F1-H4
activation energy 62.6 ± 0.7 kcal/mol

FC12CCCC1=[N:1][CH2:2]C2>>FC12CCCC1=[NH+:1][CH-:2]C2
broken C2-H3; formed N1-H3
activation energy 77.4 ± 0.6 kcal/mol

FC12CC[CH2:1]C1=[N:2]CC2>>FC12CC[CH:1]=C1[NH:2]CC2
broken C1-H3; formed N2-H3
activation energy 88.4 ± 0.6 kcal/mol

F[C:1]12CCCC1=N[CH2:2][CH2:3]2>>F[C:1]1=C(/N=[CH:2]\[CH3:3])CCC1
broken C1-C3, C2-H4; formed C3-H4
activation energy 127.3 ± 2.1 kcal/mol


CP1C=C([OH:1])C(=[NH:2])C1>>CP1C=C([O-:1])C(=[NH2+:2])C1
broken O1-H3; formed N2-H3
activation energy 18.6 ± 0.6 kcal/mol

OC1=C[P:2]([CH3:1])[CH2:4]C1=[NH:3]>>O/C(=C/[P:2]=[CH2:1])C([NH2:3])=[CH2:4]
broken C1-H5, P2-C4; formed N3-H5
activation energy 60.2 ± 0.6 kcal/mol

CP1CC(=N)C([OH:2])=[CH:1]1>>CP1CC(=N)C(=[O:2])[CH2:1]1
broken O2-H3; formed C1-H3
activation energy 71.0 ± 0.6 kcal/mol

N=C1C[P:2]([CH3:1])C=C1[OH:3]>>N=C1C[P:2]=CC1=[O:3].[CH4:1]
broken C1-P2, O3-H4; formed C1-H4
activation energy 96.7 ± 0.6 kcal/mol